Calculated reaction path (gas phase, electronic energies; ±2 kJ/mol)

N=C(CCl)C(O)F → NC(F)(C=O)CCl

Reactant (Å):
N 0.4 -1.2 -1.1
C -0.0 -0.3 -0.3
C -1.2 0.6 -0.5
Cl -0.6 2.3 -0.7
C 0.8 -0.1 1.0
O 1.9 -0.9 1.0
F -0.1 -0.5 2.0
H -0.2 -1.3 -1.9
H -1.8 0.6 0.4
H -1.8 0.4 -1.4
H 1.0 0.9 1.2
H 1.8 -1.6 0.4

Transition state (Å), 114 kJ/mol above it:
N 0.5 -1.0 -0.9
C 0.0 -0.1 -0.1
C -1.1 0.7 -0.4
Cl -0.5 2.2 -1.0
C 0.9 -0.1 1.1
O 1.9 -0.8 1.1
F -0.4 -0.8 1.8
H 0.1 -1.3 -1.8
H -1.7 0.9 0.5
H -1.8 0.3 -1.2
H 0.8 0.8 1.7
H 1.4 -1.5 -0.5

Product (Å), at -5 kJ/mol:
N 0.5 -1.0 -1.0
C -0.1 -0.4 0.1
C -1.0 0.7 -0.3
Cl -0.2 2.1 -0.9
C 1.0 0.1 1.1
O 2.1 -0.3 1.0
F -0.9 -1.2 0.9
H -0.2 -1.5 -1.6
H -1.6 1.1 0.6
H -1.8 0.4 -1.0
H 0.7 0.8 1.9
H 1.3 -1.6 -0.7

Bond lengths, start to saddle to product (Å; atoms in order): C5–F7 1.40, 1.62, 2.31; O6–H12 0.97, 1.83, 2.34; N1–H12 2.04, 1.04, 1.01; C2–F7 2.31, 2.13, 1.43